Isomers, calculated energies in kcal/mol (electronic energies, gas phase; best shapes found; from a machine-learned potential, ±0.5 kcal/mol)

| isomer | energy |
|---|---|
| C=C/C(C)=C(\S)C=O | 0 |
| CC1=C(C=O)SC1C | 2 |
| C/C=C(/C)C(=S)C=O | 4 |
| CC/C(C)=C1/SC1=O | 5 |

| isomer | energy |
|---|---|
| C[C@@]12C[C@@H](CO1)CO2 | 0 |
| C[C@H]1C[C@H](C=O)CO1 | 3 |
| CC1=CC(CO)CO1 | 8 |
| C=C1CC(CO)CO1 | 11 |